Computed reactions and their energies (gas phase, no zero-point energy; reactants and products apart; closed-shell steps only; machine-learned potential, ±0.6 kcal/mol)

product, reaction energy (kcal/mol)

**CC(F)C(S)=C=C=O**
CC(F)C(=S)C=C=O	-19.6  ([1,3] hydrogen shift)
CC(F)C(=S)C#CO	18.1  ([1,5] hydrogen shift)
C/C(F)=C(\S)C#CO	20.6  ([1,5] hydrogen shift)

**C[C@H]1C[C@@H]2C[C@H]1N2C**
C=CC(C)C/C=N/C	-7.6
CC1CC2[CH-]C1[NH+]2C	57.1  (hydrogen shift)

**C[C@@]1(N)O[C@H](O)O1**
CC(N)=O.O=CO	-19.8  (retro-[2+2] cycloaddition)

**CS[SiH2]CC(F)SC**
C=CSC.CS[SiH2]F	-19.5
CS/C=C/[SiH2]SC.F	12.8  (loss of hydrogen fluoride)
CF.CS[SiH2]CC=S	23.6  (loss of fluoromethane)
CS[C@H](F)C[Si@@H](C)S	-14.5

**CC(P)C(=O)CCO**
C[C@H]1P[C@]1(O)CCO	11.5
C[C@H](P)[C@]1(O)CCO1	15.8
CC(P)/C(O)=C/CO	9.8
CC=P.O=CCCO	28.8
C/C(P)=C(/O)CCO	8.5  ([1,3] hydrogen shift)
C.O=C(C=P)CCO	19.9  (loss of methane)
C=O.CC(=O)C(C)P	19.5  (loss of formaldehyde)

**C[C@H]1N=C=CCO[C@@H]1C=O**
C=CC1=N[C@H](C)[C@@H](C=O)O1	-42.6  ([1,3] shift of a group)
C=CN=C=CCO/C=C/O	11.2

**CC1=CN1N.NC(S)OC=O**
CC1(NC(S)OC=O)[CH-][NH+]1N	-5.1  (addition)

**B/C=C/C(O)(CC)CC**
CCC(O)(CC)C1BC1	14.4
BC/C=C(\O)CC.C=C	29.3  (loss of ethylene)
BC=C=C(CC)CC.O	21.6  (loss of water)
BC=C.CCC(=O)CC	12.3
B/C=C/C(=O)CC.CC	12.3  (loss of ethane)

**O=[N+]([O-])NC/C=C/Cc1ccccc1**
C=CC(Cc1ccccc1)O[N+](=N)[O-]	13.3  ([3,3] sigmatropic shift)
N=[N+]([O-])OC/C=C/Cc1ccccc1	14.3  ([1,3] shift of a group)
O=NONC/C=C/Cc1ccccc1	22.1  ([1,2] shift of a group)

**CC(O)SCO.N=C(C=C=O)N=O**
CC(ON1OC(=O)CC1=N)SCO	-18.0

**CS[C@H]1N[C@@H](C)C[C@@H]1O**
CS.C[C@H]1C[C@H](O)C=N1	17.7  (loss of methanethiol)
C=CC[C@H](O)[C@H](N)SC	12.5
CS[C@@H]1C=C[C@H](C)N1.O	14.3  (loss of water)
CSC(C=O)NC(C)C	4.9
C/C=N/[C@H](SC)[C@H](C)O	7.6

**CO/N=C1/SCC1(Cl)Br**
Br.CO/N=C1/SC=C1Cl	22.3  (loss of hydrogen bromide)
CO/N=C1/SC=C1Br.Cl	20.5  (loss of hydrogen chloride)
C=C(Cl)Br.CON=C=S	26.2  (retro-[2+2] cycloaddition)
CO/N=C\C(Cl)(Br)C=S	8.9